Substitution at carbon, calculated (gas phase, no zero-point energy; relative to the pair in contact; products in contact; closed-shell steps only; machine-learned potential)

reaction energy in kJ/mol
CN(C)c1ccccc1.[N-]=[N+]=[N-] | C[N-]C.[N-]=[N+]=Nc1ccccc1 | 232 ± 4
[Br-].c1ccc(Oc2ccccc2)cc1 | Brc1ccccc1.[O-]c1ccccc1 | 146 ± 4
CC(=O)Cc1ccccc1.[Br-] | Brc1ccccc1.C=C(C)[O-] | 218 ± 3
C=CCc1ccccc1.C=C[O-] | C=COC=C.[CH2-]c1ccccc1 | 148 ± 2
CSc1ccccc1.[Cl-] | CCl.[S-]c1ccccc1 | 82 ± 3
[Cl-].c1ccc(Cc2ccccc2)cc1 | Clc1ccccc1.[CH2-]c1ccccc1 | 272 ± 4
Brc1ccccc1.[Cl-] | Clc1ccccc1.[Br-] | -32 ± 3
FC(F)(F)c1ccccc1.[Br-] | FC(F)(Br)c1ccccc1.[F-] | 230 ± 3
C#CCc1ccccc1.[Br-] | Brc1ccccc1.[CH-]=C=C | 289 ± 4
CC(=O)c1ccccc1.C[S-] | CSC.O=[C-]c1ccccc1 | 193 ± 3